Calculated reactions, lowest barriers found (electronic energies, gas phase; reactants and products apart; closed-shell steps only)

CC1=C2CSC(C)(C2)O1
- C=C(CC(C)=S)C(C)=O: reaction energy -32.0 ± 0.7 kcal/mol; activation energy 8.4 ± 0.6 kcal/mol

C=C1C(=O)C1Br.O=C1N=CC=N1
- O=C1[C@H](Br)[C@]12COC1=N[C@@H]2C=N1: reaction energy +26.6 ± 0.9 kcal/mol; activation energy 39.8 ± 1.0 kcal/mol
- O=C1[C@H](Br)[C@]12C[C@@H]1C=NC(=N1)O2: reaction energy +29.2 ± 0.8 kcal/mol; activation energy 45.3 ± 0.9 kcal/mol
- O=C1C(Br)=C1COC1=NCC=N1: reaction energy -26.7 ± 0.8 kcal/mol; activation energy 46.5 ± 2.2 kcal/mol
- O=C1[C@H](Br)[C@@]12C[C@@H]1C=NC(=N1)O2: reaction energy +31.1 ± 0.8 kcal/mol; activation energy 49.1 ± 0.8 kcal/mol

CCC(=S)CP.CCCC(C)=N
- C/C=C(/CP)SNC(C)CCC: reaction energy -1.5 ± 0.8 kcal/mol; activation energy 38.0 ± 0.8 kcal/mol
- CCC(S)(CP)CCCC(C)=N: reaction energy -16.1 ± 0.8 kcal/mol; activation energy 64.7 ± 0.9 kcal/mol
- CCC.CCC(=S)CPC(C)=N: reaction energy -0.3 ± 0.8 kcal/mol; activation energy 82.7 ± 0.8 kcal/mol

CO[C@](C)(O)C[C@@H](O)Cl
- COC(C)(O)CC=O.Cl: reaction energy +15.5 ± 0.6 kcal/mol; activation energy 37.9 ± 0.6 kcal/mol
- COC(C)(O)/C=C/O.Cl: reaction energy +23.7 ± 0.6 kcal/mol; activation energy 44.5 ± 0.6 kcal/mol
- CC(=O)CC(O)Cl.CO: reaction energy +12.4 ± 0.6 kcal/mol; activation energy 47.6 ± 0.6 kcal/mol
- CO/C(C)=C\C(O)Cl.O: reaction energy +24.3 ± 0.6 kcal/mol; activation energy 64.6 ± 0.6 kcal/mol
- C=C(CC(O)Cl)OC.O: reaction energy +20.9 ± 0.6 kcal/mol; activation energy 68.1 ± 0.6 kcal/mol
- C=C(O)CC(O)Cl.CO: reaction energy +24.7 ± 0.6 kcal/mol; activation energy 72.0 ± 0.6 kcal/mol
- CC(O)Cl.COC(C)=O: reaction energy 0.0 ± 0.6 kcal/mol; activation energy 82.1 ± 0.6 kcal/mol

C#CC(=C)C=C.ClC[C@H]1C2=C[C@@H]21
- C#CC1=CC[C@]23[C@H]([C@@H]2C1)[C@H]3CCl: reaction energy -77.7 ± 0.8 kcal/mol; activation energy 3.5 ± 0.8 kcal/mol
- C#C/C(=C/C)C[C@]1(CCl)C2=C[C@@H]21: reaction energy -24.5 ± 0.8 kcal/mol; activation energy 49.3 ± 2.2 kcal/mol

CC1C/C(=N/C#N)O1
- C=CC.N#CN=C=O: reaction energy +8.3 ± 0.6 kcal/mol; activation energy 47.9 ± 0.6 kcal/mol
- C=C=NC#N.CC=O: reaction energy +35.2 ± 0.6 kcal/mol; activation energy 57.1 ± 0.6 kcal/mol

OCCCN1C=NNC1
- C=[NH+][N-]/C=N/CCCO: reaction energy +20.0 ± 0.6 kcal/mol; activation energy 37.7 ± 0.6 kcal/mol
- OCCCN1[C]NNC1: reaction energy +22.2 ± 0.6 kcal/mol; activation energy 64.5 ± 0.6 kcal/mol
- OCCCN1[CH-][NH+]=NC1: reaction energy +28.6 ± 0.6 kcal/mol; activation energy 64.6 ± 0.7 kcal/mol
- C1=NNCN1.C=CCO: reaction energy +22.3 ± 0.6 kcal/mol; activation energy 76.9 ± 0.7 kcal/mol
- C=O.CCN1C=NNC1: reaction energy +19.1 ± 0.6 kcal/mol; activation energy 94.9 ± 0.6 kcal/mol

CC1CCCOC1=C=CF
- C=CCC(C)C(=O)/C=C/F: reaction energy -16.8 ± 0.7 kcal/mol; activation energy 59.1 ± 0.7 kcal/mol
- C=CCCCOC#CCF: reaction energy +30.1 ± 0.7 kcal/mol; activation energy 64.4 ± 0.7 kcal/mol
- CC1CCC/C(=C\F)C1=O: reaction energy -39.6 ± 0.7 kcal/mol; activation energy 73.3 ± 2.1 kcal/mol
- CC(=C=C=CF)CCCO: reaction energy +19.2 ± 0.7 kcal/mol; activation energy 82.5 ± 0.7 kcal/mol
- C[C@H]1CC[C@@H]2OC1=C[C@@H]2F: reaction energy -4.6 ± 0.7 kcal/mol; activation energy 130.9 ± 0.7 kcal/mol